Calculated reactions (electronic energies, gas phase; relative to separate molecules; products apart, ions in contact; closed-shell steps only)

CC1([N:1]=[S:2])NO1.CN1N[NH:3]C1=[O:4] → CN1N[N:3]=C1[O:4][S:2][NH:1]C1(C)NO1 (addition): broken N3–H5; formed N1–H5, S2–O4; ΔE -62 ± 9 kJ/mol; activation energy 39 ± 9 kJ/mol


CC(CN(C)[C:2](C)=[CH2:1])[PH2:3] → CC1CN(C)[C:2](C)([CH3:1])[PH:3]1 (rearrangement): broken P3–H4; formed C1–H4, C2–P3; ΔE -70 ± 3 kJ/mol; activation energy 200 ± 3 kJ/mol

CC(=[CH2:1])[N:2](C)[CH2:3][CH:4](C)P → CC([CH3:1])=[N:2]C.C[C:4](P)=[CH2:3] (fragmentation): broken N2–C3, C4–H5; formed C1–H5; ΔE +56 ± 3 kJ/mol; activation energy 219 ± 3 kJ/mol

C=C(C)N(C)C[CH:1]([CH3:2])[PH2:3] → C=C(C)N(C)C[CH:1]=[CH2:2].[PH3:3] (fragmentation): broken C1–P3, C2–H4; formed P3–H4; ΔE +108 ± 3 kJ/mol; activation energy 299 ± 3 kJ/mol

C=C(C)N(C)[CH2:1][CH:2](C)[PH2:3] → C=C(C)N(C)[CH3:1].C[CH:2]=[PH:3] (fragmentation): broken C1–C2, P3–H4; formed C1–H4; ΔE +98 ± 3 kJ/mol; activation energy 322 ± 3 kJ/mol

C=[C:1](C)[N:2](C)CC(P)[CH3:3] → C=[C:1](C)[CH2:3]C(P)C[NH:2]C (rearrangement): broken C1–N2, C3–H4; formed C1–C3, N2–H4; ΔE +12 ± 3 kJ/mol; activation energy 346 ± 3 kJ/mol

CC(CN(C)[C:2](C)=[CH2:1])[PH2:3] → C[C@H]1CN(C)[C@H:2](C)[CH2:1][PH:3]1 (rearrangement): broken P3–H4; formed C1–P3, C2–H4; ΔE -81 ± 3 kJ/mol; activation energy 365 ± 3 kJ/mol


CNC[C:1]1([NH2:2])C[O:3]1 → CNC[C:1](C[OH:3])=[NH:2] (rearrangement): broken C1–O3, N2–H4; formed O3–H4; ΔE -56 ± 2 kJ/mol; activation energy 151 ± 2 kJ/mol

CN[CH2:1][C:2]1(N)C[O:3]1 → CN/[CH:1]=[C:2](\N)C[OH:3] (rearrangement): broken C1–H4, C2–O3; formed O3–H4; ΔE -47 ± 2 kJ/mol; activation energy 166 ± 2 kJ/mol

CNC[C:1]1([NH2:2])[CH2:3][O:4]1 → CNC[C:1]([CH2:3][NH2:2])=[O:4] (rearrangement): broken C1–N2, C3–O4; formed N2–C3; ΔE -74 ± 2 kJ/mol; activation energy 259 ± 2 kJ/mol

CNC[C:1]1([NH2:2])O[CH2:3]1 → CNC[C:1](O[CH3:3])=[NH:2] (rearrangement): broken C1–C3, N2–H4; formed C3–H4; ΔE -64 ± 2 kJ/mol; activation energy 284 ± 2 kJ/mol

C[NH:1][CH2:2][C:3]1(N)C[O:4]1 → C[NH:1][C:3]1(N)C[O:4][CH2:2]1 (rearrangement): broken N1–C2, C3–O4; formed N1–C3, C2–O4; ΔE +14 ± 2 kJ/mol; activation energy 285 ± 2 kJ/mol

CN[CH2:1][C:2]1([NH2:3])C[O:4]1 → CN/[CH:1]=[C:2](\C[OH:4])[NH2:3] (rearrangement): broken C1–H5, C2–O4, N3–H6; formed N3–H5, O4–H6; ΔE -27 ± 2 kJ/mol; activation energy 339 ± 2 kJ/mol


C[C@H]1CC[C@@:1](O)([O:2][Br:3])[C:4]1=O → CC(CC[C:1](O)=[O:2])[C:4]#[O+].[Br-:3] (loss of bromide): broken C1–C4, O2–Br3; ΔE +83 ± 9 kJ/mol; activation energy 121 ± 9 kJ/mol

C[C@H]1CC[C@](OBr)([OH:1])[C:2]1=[O:3] → C[C@H]1CC[C@]2(OBr)[O:1][C@:2]12[OH:3] (rearrangement): broken O1–H4; formed O1–C2, O3–H4; ΔE +82 ± 3 kJ/mol; activation energy 190 ± 3 kJ/mol

C[C@H]1CC[C@@:1]([OH:2])([O:3]Br)C1=O → Br[OH:3].CC1CC[C:1](=[O:2])C1=O (fragmentation): broken C1–O3, O2–H4; formed O3–H4; ΔE +75 ± 3 kJ/mol; activation energy 197 ± 3 kJ/mol

C[C@H]1C[CH2:1][C@@:2](O)([O:3]Br)C1=O → Br[OH:3].CC1C[CH:1]=[C:2](O)C1=O (fragmentation): broken C1–H4, C2–O3; formed O3–H4; ΔE +56 ± 3 kJ/mol; activation energy 219 ± 3 kJ/mol

C[C@H]1C[CH2:1][C@:2](OBr)([OH:3])C1=O → CC1C[CH:1]=[C:2](OBr)C1=O.[OH2:3] (loss of water): broken C1–H4, C2–O3; formed O3–H4; ΔE +68 ± 3 kJ/mol; activation energy 303 ± 3 kJ/mol


COC[N:2]([CH2:1]C)[O:3]C → COC/[N:2]=[CH:1]/C.C[OH:3] (loss of methanol): broken C1–H4, N2–O3; formed O3–H4; ΔE -83 ± 2 kJ/mol; activation energy 255 ± 2 kJ/mol

COC[N:2]([CH2:1]C)[O:3]C → COC/[N:2]=[CH:1]\C.C[OH:3] (loss of methanol): broken C1–H4, N2–O3; formed O3–H4; ΔE -69 ± 2 kJ/mol; activation energy 256 ± 2 kJ/mol


CN1[C@H]2C[C@@H](F)C[O:3][C@H:2]2[NH:1]1 → CN1[C@@H](C[C@@H](F)C[OH:3])[CH:2]=[N:1]1 (rearrangement): broken N1–H4, C2–O3; formed O3–H4; ΔE +21 ± 3 kJ/mol; activation energy 246 ± 3 kJ/mol

CN1N[C@@H]2OC[C@H:1]([F:2])[CH2:3][C@@H]21 → CN1N[C@@H]2OC[CH:1]=[CH:3][C@@H]21.[FH:2] (loss of hydrogen fluoride): broken C1–F2, C3–H4; formed F2–H4; ΔE +52 ± 3 kJ/mol; activation energy 278 ± 3 kJ/mol


C=C(Cl)[C:1]#[C:2]C.CO[C-:3]1[S+:4]2O[C:5]12[NH2:6] → C=C(Cl)/[CH:1]=[C:2](\C)[C:3]1(OC)[S:4]O[C:5]1=[NH:6] (two become one): broken S4–C5, N6–H7; formed C1–H7, C2–C3; ΔE -194 ± 4 kJ/mol; activation energy 123 ± 4 kJ/mol


C/[CH:3]=[C:4]1\OS1.NC[C:1]#C[NH:2]N → C[CH2:3][C:4]1([C:1](=C=[N:2]N)CN)OS1 (addition): broken N2–H5; formed C1–C4, H5–C3; ΔE -220 ± 3 kJ/mol; activation energy 125 ± 3 kJ/mol

C/[CH:3]=[C:4]1\OS1.NC[C:1]#C[NH:2]N → C[C@@H:3]([C:1](=C=[N:2]N)CN)[C@H:4]1OS1 (addition): broken N2–H5; formed C1–C3, H5–C4; ΔE -201 ± 3 kJ/mol; activation energy 131 ± 3 kJ/mol

C/[CH:3]=[C:4]1\OS1.NN[C:2]#C[CH2:1]N → C[C@H:3]([C:2](=C=[CH:1]N)NN)[C@@H:4]1OS1 (addition): broken C1–H5; formed C2–C3, H5–C4; ΔE -186 ± 3 kJ/mol; activation energy 155 ± 3 kJ/mol


C[C@H]1/C(=C(\F)[NH2:3])[NH:2][S:1][C@H]1C → C[C@@H](C(C(F)=[NH:3])=[NH:2])[C@H](C)[SH:1] (rearrangement): broken S1–N2, N3–H4; formed S1–H4; ΔE -24 ± 3 kJ/mol; activation energy 180 ± 3 kJ/mol

C[C@@H]1/C(=[C:4](/N)F)[NH:3][S:2][C@@H:1]1C → C[C@H](C(=[NH:3])[C@@H:4](N)F)[C:1](C)=[S:2] (rearrangement): broken C1–H5, S2–N3; formed C4–H5; ΔE -19 ± 3 kJ/mol; activation energy 215 ± 9 kJ/mol

C[C@H]1SN/C(=[C:1](\[NH2:2])[F:3])[C@H]1C → C[C@H]1SNC(=[C:1]=[NH:2])[C@H]1C.[FH:3] (loss of hydrogen fluoride): broken C1–F3, N2–H4; formed F3–H4; ΔE +104 ± 3 kJ/mol; activation energy 256 ± 3 kJ/mol

C[C@H]1/C(=C(\F)[NH2:2])[NH:1]S[C@H]1C → C[C@H]1C(C(F)=[NH:2])=[N:1]S[C@H]1C.[H:3][H:4] (loss of hydrogen): broken N1–H3, N2–H4; formed H3–H4; ΔE +57 ± 3 kJ/mol; activation energy 271 ± 3 kJ/mol


C=N[C@@H](C)C[C@@H:1]([OH:2])[O:3]C → C=NC(C)C[CH:1]=[O:2].C[OH:3] (loss of methanol): broken C1–O3, O2–H4; formed O3–H4; ΔE +68 ± 3 kJ/mol; activation energy 207 ± 3 kJ/mol

C=N[C@@H](C)[CH2:1][C@H:2](OC)[OH:3] → C=NC(C)/[CH:1]=[CH:2]/OC.[OH2:3] (loss of water): broken C1–H4, C2–O3; formed O3–H4; ΔE +89 ± 3 kJ/mol; activation energy 290 ± 3 kJ/mol

C=N[C@@H](C)[CH2:1][C@@H:2](O)[O:3]C → C=NC(C)/[CH:1]=[CH:2]/O.C[OH:3] (loss of methanol): broken C1–H4, C2–O3; formed O3–H4; ΔE +106 ± 3 kJ/mol; activation energy 311 ± 3 kJ/mol

C=N[C@H](C)[CH2:1][C@@H:2](OC)[OH:3] → C=NC(C)[CH3:1].CO[CH:2]=[O:3] (fragmentation): broken C1–C2, O3–H4; formed C1–H4; ΔE +10 ± 3 kJ/mol; activation energy 356 ± 3 kJ/mol


CC(F)=[C:1]=C1[CH2:2][O:3]1 → C/C(F)=[C:1]1\C(=[O:3])[CH2:2]1 ([1,3] shift of a group): broken C2–O3; formed C1–C2; ΔE -86 ± 2 kJ/mol; activation energy 134 ± 9 kJ/mol

FC(=C=[C:2]1C[O:3]1)[CH3:1] → FC(C#[C:2]C[OH:3])=[CH2:1] (rearrangement): broken C1–H4, C2–O3; formed O3–H4; ΔE -78 ± 2 kJ/mol; activation energy 209 ± 2 kJ/mol

C[C:1](=C=C1[CH2:3][O:4]1)[F:2] → C[C:1]#CC([CH2:3][F:2])=[O:4] (rearrangement): broken C1–F2, C3–O4; formed F2–C3; ΔE -136 ± 2 kJ/mol; activation energy 209 ± 2 kJ/mol

C(=C1CO1)=[C:2]([CH3:1])[F:3] → C(=C1CO1)=[C:2]=[CH2:1].[FH:3] (loss of hydrogen fluoride): broken C1–H4, C2–F3; formed F3–H4; ΔE +87 ± 2 kJ/mol; activation energy 280 ± 2 kJ/mol

FC(=C=[C:2]1O[CH2:3]1)[CH3:1] → FC(C#[C:2]O[CH3:3])=[CH2:1] (rearrangement): broken C1–H4, C2–C3; formed C3–H4; ΔE -16 ± 2 kJ/mol; activation energy 287 ± 2 kJ/mol


CC(=[CH2:1])[CH:2](F)[CH2:3][NH2:4] → CC([CH3:1])=[CH:2]F.[CH2:3]=[NH:4] (fragmentation): broken C2–C3, N4–H5; formed C1–H5; ΔE +98 ± 2 kJ/mol; activation energy 221 ± 2 kJ/mol

C=C(C)[CH:1]([F:2])[CH2:3]N → C=C(C)/[CH:1]=[CH:3]/N.[FH:2] (loss of hydrogen fluoride): broken C1–F2, C3–H4; formed F2–H4; ΔE +24 ± 2 kJ/mol; activation energy 256 ± 2 kJ/mol

C[C:2](=[CH2:1])[CH:3](CN)[F:4] → C[C@:2]1([F:4])[CH2:1][C@@H:3]1CN (rearrangement): broken C3–F4; formed C1–C3, C2–F4; ΔE +37 ± 2 kJ/mol; activation energy 298 ± 9 kJ/mol

C[C:2](C(F)C[NH2:3])=[CH2:1] → C[C:2]1([CH3:1])C(F)C[NH:3]1 (rearrangement): broken N3–H4; formed C1–H4, C2–N3; ΔE +26 ± 2 kJ/mol; activation energy 319 ± 2 kJ/mol